Calculated reaction energies (gas phase, no zero-point energy; products apart; machine-learned potential)

C=NC(C)=C=C(C)S
  CC1=NC/C1=C(/C)S   reaction energy -14.4 ± 0.6 kcal/mol  (ring closure (ring of 4))
  C=[NH+]C(C)=C=C(C)[S-]   reaction energy 23.5 ± 0.6 kcal/mol  ([1,5] hydrogen shift)
  C/N=C(/C)C1=C(C)S1   reaction energy 6.7 ± 0.6 kcal/mol
  CC#C/C(C)=N\CS   reaction energy -4.7 ± 0.6 kcal/mol  ([1,5] shift of a group)
  C=N/C(C)=C/C(C)=S   reaction energy -17.9 ± 0.6 kcal/mol  ([1,3] hydrogen shift)
  CC(=S)C1=C(C)N1C   reaction energy 28.2 ± 0.6 kcal/mol
  C#N.CC#CC(C)S   reaction energy 5.3 ± 0.6 kcal/mol  (loss of hydrogen cyanide)
  C=N/C(C)=C\C(=C)S   reaction energy -11.5 ± 0.6 kcal/mol  ([1,3] hydrogen shift)
C=C(Cl)C/C(N)=C/N
  C[C@@]1(Cl)CC(=N)[C@H]1N   reaction energy -2.5 ± 0.6 kcal/mol
  N[C@@H]1C[C@]2(Cl)C[C@]12N   reaction energy 15.9 ± 0.6 kcal/mol
  C[C@@]1(Cl)C[C@]1(N)C=N   reaction energy 4.5 ± 0.6 kcal/mol
  N=C1C[C@@H](Cl)C[C@@H]1N   reaction energy -18.9 ± 0.6 kcal/mol
  N[C@@H]1C=C(Cl)C[C@@H]1N   reaction energy -11.1 ± 0.6 kcal/mol
  N[C@@H]1C[C@@]2(Cl)C[C@@]12N   reaction energy 15.3 ± 0.6 kcal/mol
  C#CC/C(N)=C/N.Cl   reaction energy 31.2 ± 0.6 kcal/mol  (loss of hydrogen chloride)
C=CN1CC[C@@H](N=N)[C@H]1Cl
  C=CN1CC[C@H]2N=N[C@H]21.Cl   reaction energy 21.0 ± 0.7 kcal/mol  (loss of hydrogen chloride)
  C=CN(CC)C(Cl)C=[N+]=[N-]   reaction energy 13.4 ± 0.7 kcal/mol
  C=C[NH+]1C[CH-]C(N=N)C1Cl   reaction energy 80.7 ± 0.7 kcal/mol  (hydrogen shift)
C=C(S)[C@@H](C)C[C@@H](C)F
  CC(=S)[C@@H](C)C[C@@H](C)F   reaction energy -4.4 ± 0.6 kcal/mol  ([1,3] hydrogen shift)
  C=C=S.CCCC(C)F   reaction energy 24.4 ± 0.6 kcal/mol
OCC1=C(O)CCCC1
  C=C1CCCCC1=O.O   reaction energy 3.7 ± 0.4 kcal/mol  (loss of water)
  O=C1CCCCC1CO   reaction energy -10.1 ± 0.4 kcal/mol  ([1,3] hydrogen shift)
  C=C1CCCC=C1O.O   reaction energy 10.0 ± 0.4 kcal/mol  (loss of water)
  O[C@@H]1CCCC[C@]12CO2   reaction energy 12.1 ± 0.4 kcal/mol
  C=CCC(O)C(=C)CO   reaction energy 29.9 ± 0.4 kcal/mol
  CCCCC(=C=O)CO   reaction energy 17.8 ± 0.4 kcal/mol
  O.OCC1=C=CCCC1   reaction energy 58.5 ± 0.4 kcal/mol  (loss of water)
O=C1CC2N=C2CP1Cl
  N#CC1CC(=O)P(Cl)C1   reaction energy -39.8 ± 0.6 kcal/mol
  N=C1C=CC(=O)P(Cl)C1   reaction energy -31.3 ± 0.6 kcal/mol
  C=C1OC2(C=N2)CP1Cl   reaction energy 10.0 ± 0.6 kcal/mol  ([3,3] sigmatropic shift)
  Cl.O=C1CC2N=C2C=P1   reaction energy 38.3 ± 0.6 kcal/mol  (loss of hydrogen chloride)
  OC1=CC2N=C2CP1Cl   reaction energy 6.9 ± 0.6 kcal/mol  ([1,3] hydrogen shift)
  O=C1CCN=C=CP1Cl   reaction energy -6.2 ± 0.7 kcal/mol
  O=C1CC2NC2=CP1Cl   reaction energy 8.3 ± 0.6 kcal/mol  ([1,3] hydrogen shift)
  O=C1[C@@H]2[C@H]3N[C@]32CP1Cl   reaction energy 18.4 ± 0.6 kcal/mol
CC(N)(O)C(S)=C=O
  CC(N)=O.OC#CS   reaction energy 31.4 ± 0.6 kcal/mol
  CC(=O)C(S)=C=O.N   reaction energy 5.5 ± 0.6 kcal/mol  (loss of ammonia)
  CC(N)=O.O=C=CS   reaction energy 0.3 ± 0.6 kcal/mol
  C[C@@](N)(O)[C@@H]1SC1=O   reaction energy -2.9 ± 0.6 kcal/mol
  C[C@@]1(N)OC(=O)[C@H]1S   reaction energy -16.5 ± 0.6 kcal/mol
CS[C@@H]1CC[C@H](C)C1=O
  C=S.CC1CCC=C1O   reaction energy 39.8 ± 0.7 kcal/mol
  CSC1CCC(C)=C1O   reaction energy 10.0 ± 0.6 kcal/mol  ([1,3] hydrogen shift)
  C=CCCC(C=O)SC   reaction energy 26.1 ± 0.6 kcal/mol
NC1C=C=NOC1
  C=O.N#C/C=C/N   reaction energy -65.3 ± 0.5 kcal/mol  (retro-[4+2] cycloaddition)
O=NC1(Cl)BCCN=C1
  O=NC1(Cl)[BH2-]CC=[N+]=C1   reaction energy 17.4 ± 0.6 kcal/mol  (hydrogen shift)
  ClC1=CN=CCB1.N=O   reaction energy 15.6 ± 2.1 kcal/mol
  C=NCC/B=C(\Cl)N=O   reaction energy 31.7 ± 0.6 kcal/mol
  O=[NH+][B-]1=C(Cl)C=NCC1   reaction energy -21.4 ± 2.1 kcal/mol
CB(N)C(C)(Cl)Cl
  C[B-]1(Cl)[NH2+]C1(C)Cl   reaction energy 7.9 ± 0.5 kcal/mol
  C=C(Cl)B(C)N.Cl   reaction energy 14.7 ± 0.5 kcal/mol  (loss of hydrogen chloride)
  CC(C)(Cl)B(N)Cl   reaction energy -26.9 ± 0.5 kcal/mol
  C.CC(Cl)(Cl)B=N   reaction energy 40.6 ± 0.5 kcal/mol  (loss of methane)
  CB=N.CC(Cl)Cl   reaction energy 34.5 ± 0.5 kcal/mol
C/N=C(\C)OC(=O)C(C)CO
  C/C=C(\O)O/C(C)=N/C.C=O   reaction energy 38.2 ± 0.8 kcal/mol  (loss of formaldehyde)
  C=O.CCC(=O)O/C(C)=N/C   reaction energy 20.9 ± 0.8 kcal/mol  (loss of formaldehyde)